Loss of water, calculated (electronic energies, gas phase; products apart; closed-shell steps only; machine-learned potential, ±0.5 kcal/mol)

(barrier, reaction energy; kcal/mol)
O[C@@]1(S)C[C@@H]2C[C@@H]21 → O.S=C1C[C@@H]2C[C@H]12: 42, 9
CCSC1(O)NCCO1 → CCSC1=NCCO1.O: 46, 4
OCPC(F)F → C=PC(F)F.O: 48, 11
CC[C@@H](F)[C@H](N)O → CCC(F)C=N.O: 60, 16
CC[C@@H](C)[C@H](O)N1CC1 → CC/C(C)=C\N1CC1.O: 75, 16
CC(O)CSC=N → C=CCSC=N.O: 75, 18
CC(CO)NC(=O)C(=O)S → C=C(C)NC(=O)C(=O)S.O: 77, 10
CCCCC(C)(C)CO → CC1(C)CCCCC1.O: 114, -10